Addition: 25 computed examples (electronic energies, gas phase; relative to separate molecules; closed-shell steps only; from a machine-learned potential, ±0.8 kcal/mol)

barrier, reaction energy in kcal/mol
- C=CCC(C)=S.CNN(C)CS → CNN(C)CSCCCC(C)=S: 57, -20
- C=CCC(C)=S.CNN(C)CS → C=CCC(C)(S)SCN(C)NC: 35, -16
- CC(CO)NO.O=C1C=C1Br → C[C@H](CO)NO[C@]1(O)C=C1Br: 37, -6
- C=C1OC1ON.CC1=C(P)C1=O → C=C1C(=O)[C@]1(P)[C@]1(C)O[C@H]1ON: 38, -21
- C=C(Br)OCF.O=CC(O)CF → CC(Br)(O/C=C(/O)CF)OCF: 41, -17
- BrC#CC1CC1.OC(O)SCBr → OC(O/C(Br)=C/C1CC1)SCBr: 59, -31
- C=C(N)C(O)=S.N=C(O)C(=O)S → CC(N)(NC(=O)C(=O)S)C(O)=S: 16, -33
- COC(=S)S.N=CC#CCS → COC(=S)S/C(=C/C=N)CS: 25, -36
- C/N=N/C(C)Br.CCCCC=O → C=NN([C@H](C)Br)[C@H](O)CCCC: 34, -14
- C=CCC(C)=S.CNN(C)CS → CNN(C)CSC(C)CC(C)=S: 55, -22
- CC1=CN(S)C1.O=C1C=CC1Cl → C[C@]1([C@@H]2C=C([O-])[C@@H]2Cl)C=[N+](S)C1: 21, 15
- C1=CSCCN=1.N=C=C=CN → N#C/C(=C/N)C1C=NCCS1: 9, -90
- CC#CC1CS1.N=C1CO1 → C/C=C(/N=C1/CO1)C1CS1: 59, -32
- CC(C)(S)CO.N#CCC1=CNO1 → CC(S)(CO)CC(=N)CC1=CNO1: 83, -8
- CNN(C)C#N.OC(Cl)SSS → CNN(C)C(=N)C(O)(Cl)SSS: 63, -20
- C=C=CCC=C.NC(O)C#CS → C=C=CC[C@H](C)C(=C=S)[C@H](N)O: 18, -43
- F[C@H]1C[C@H]1P.N=C1CCC1F → F[C@H]1C[C@H]1PN[C@H]1CC[C@H]1F: 67, -28
- C=C(N)CSC.N/C(CO)=N\O → CSC[C@](C)(N)[C@@](N)(CO)N=O: 33, 5
- C=C/C(=C/N[O-])[S+]=O.PCC1CCC1 → O=[S+]/C(=C\N[O-])CCPCC1CCC1: 50, -25
- C/C=N\P(C)Br.CO/C=C/CN → CCN(C(/C=C\N)OC)P(C)Br: 30, -26
- CC/N=C(/C)O.NC1(O)CC1 → CCNC(C)(O)OC1(N)CC1: 35, -9
- C=C(F)NCC.OC=C1CNC1 → CCN[C@](C)(F)[C@H](O)C1=CNC1: 40, -28
- BO/C=N\C.NCC#CBr → C/N=C\OB/C(=C/Br)CN: 12, -57
- C/C=C/CBr.CC(=O)CP → C=C(CP)OC(C)CCBr: 44, -4
- C=C1NCN1C.NCOC1=NC1 → CN1CN=C1CN1CC1OCN: 42, -23